Isomers by computed energy, kJ/mol (gas phase, no zero-point energy; best shapes found)

isomer,energy
C1=CNCC1,0
N=CC1CC1,53 ± 2
[C]1CCCN1,111 ± 1
C=C[CH-][NH+]=C,161 ± 1

---

isomer,energy
CS(=O)(=O)N1C(=O)CC(=O)NC1=O,0
CS(=O)(=O)N1C(=O)CC(O)=NC1=O,55 ± 4
CS(=O)(=O)N1C(=O)CC(=O)N=C1O,79 ± 4
CS(=O)(O)=NC(=O)CC(=O)N=C=O,140 ± 4
C=S(=O)(O)N1C(=O)CC(=O)NC1=O,154 ± 4
CS(=O)(=O)N(C(=N)O)C(=O)C=C=O,165 ± 4